Calculated reactions, lowest barriers found (gas phase, no zero-point energy; closed-shell steps only; from a machine-learned potential)

C=C/C=N\c1ccc(N)cc1
→ NC1=C[C@@H]2C3=C[C@H]1C[C@H]2C=N3: activation energy 61.0 ± 0.8 kcal/mol; ΔE 37.5 ± 0.8 kcal/mol
→ C=C/C=N\C1=CCC(=N)C=C1: activation energy 88.8 ± 2.1 kcal/mol; ΔE 25.9 ± 0.8 kcal/mol